Loss of ammonia, calculated (electronic energies, gas phase; closed-shell steps only; machine-learned potential, ±0.6 kcal/mol)

(barrier; kcal/mol)
NSC#CC1CNN1>>N.S=C=C=C1CNN1  52
C=CCC(C)(N)C(C)=O>>C=CCC(=C)C(C)=O.N  67
CCC(N)(P)OCN>>CCC(=P)OCN.N  48
N[C@@H]1C[C@@H](Cl)C=C1Cl>>ClC1=CCC(Cl)=C1.N  57
C/C=C(\O)C(N)O>>C/C=C(\O)C=O.N  36
COC(CC(N)S)OC>>COC(/C=C/S)OC.N  65
C=C(CCCN)N(C)O>>C=CCC(=C)N(C)O.N  74
NC1(O)C=C(Cl)OC1>>N.O=C1C=C(Cl)OC1  40
C=CNCCC(N)=O>>C=CNCC=C=O.N  79
C=C1SCC[Si@@]1(C)[C@H](C)N>>C=C[Si]1(C)CCSC1=C.N  70